Computed barriers and reaction energies (electronic energies, gas phase; products apart; ±3 kJ/mol)

CC[SiH](C)C(N[OH:2])=[C:1]=CO → CC[SiH](C)C(=[NH+]/[O-:2])/[CH:1]=C\O ([1,4] hydrogen shift): broken O2–H3; formed C1–H3; barrier 76 kJ/mol, energy change -127 kJ/mol

CC[SiH](C)C(=[C:1]=CO)[NH:2]O → CC[SiH](C)C(/[CH:1]=C/O)=[N:2]\O ([1,3] hydrogen shift): broken N2–H3; formed C1–H3; barrier 170 kJ/mol, energy change -119 kJ/mol

CC[SiH](C)C(=[C:1]=CO)[NH:2]O → CC[SiH](C)C(/[CH:1]=C\O)=[N:2]\O ([1,3] hydrogen shift): broken N2–H3; formed C1–H3; barrier 183 kJ/mol, energy change -144 kJ/mol

CC[SiH](C)C(=C=[CH:1][OH:2])[NH:3]O → CC[SiH](C)/C(C#[CH:1])=[N:3]\O.[OH2:2] (loss of water): broken C1–O2, N3–H4; formed O2–H4; barrier 205 kJ/mol, energy change 9 kJ/mol